Lowest calculated barriers found (gas phase, electronic energies; reactants and products apart; closed-shell steps only; machine-learned potential)

{"reactant": "F[C@@]12N=N[C@@H]1O2.O=CCN=O", "reactions_kj_mol": [{"product": "O=NC[C@H]1O[C@@]2(F)OC=NN12", "barrier": 159, "reaction_energy": -325, "error": 3}]}

---

{"reactant": "C=NCNC#CC", "reactions_kj_mol": [{"product": "C=NCC(C)=C=N", "barrier": 96, "reaction_energy": -65, "error": 2, "type": "[3,3] sigmatropic shift"}, {"product": "CC1=C=NCNC1", "barrier": 201, "reaction_energy": -12, "error": 2}, {"product": "C=NCN=C=CC", "barrier": 312, "reaction_energy": -46, "error": 2}]}

---

{"reactant": "C[C@@](S)(Cl)NO[C@@]1(O)C[C@H]1S", "reactions_kj_mol": [{"product": "CC(=S)NO[C@@]1(O)C[C@H]1S.Cl", "barrier": 97, "reaction_energy": 15, "error": 3, "type": "loss of hydrogen chloride"}, {"product": "CC(S)(Cl)NOC(=O)CCS", "barrier": 228, "reaction_energy": -146, "error": 3}, {"product": "C[C@@H](S)C(=O)ON[C@](C)(S)Cl", "barrier": 275, "reaction_energy": -140, "error": 3}, {"product": "CC(S)(Cl)NO.O=C1CC1S", "barrier": 298, "reaction_energy": 105, "error": 3}]}

---

{"reactant": "CC[C@@]1(C(C)=O)N[C@@H]1C=N", "reactions_kj_mol": [{"product": "CCC(/[NH+]=C\\C=N)=C(\\C)[O-]", "barrier": 147, "reaction_energy": 12, "error": 3, "type": "ring opening"}, {"product": "CCC(/[NH+]=C/C=N)=C(\\C)[O-]", "barrier": 150, "reaction_energy": -6, "error": 3, "type": "ring opening"}, {"product": "C=C1O[C@H](N)[C@H]2N[C@@]12CC", "barrier": 166, "reaction_energy": -2, "error": 3}, {"product": "CC/C(NC=C=N)=C(\\C)O", "barrier": 235, "reaction_energy": 67, "error": 3}, {"product": "C=C(O)[C@]1(CC)N[C@@H]1C=N", "barrier": 291, "reaction_energy": 50, "error": 3, "type": "[1,3] hydrogen shift"}, {"product": "C/C=C(\\C(C)=O)C(N)C=N", "barrier": 316, "reaction_energy": -25, "error": 3}]}

---

{"reactant": "C[C@@H]1SC[C@@H](C#N)C1(Cl)Cl", "reactions_kj_mol": [{"product": "CC1=C(Cl)C(C#N)CS1.Cl", "barrier": 239, "reaction_energy": 48, "error": 3, "type": "loss of hydrogen chloride"}, {"product": "C[C@@H](Cl)[C@]1(Cl)SC[C@H]1C#N", "barrier": 264, "reaction_energy": 51, "error": 3}, {"product": "C=CC(Cl)(Cl)C(C#N)CS", "barrier": 309, "reaction_energy": 88, "error": 3}, {"product": "C[C@@H]1SC[C@H](Cl)[C@@]1(Cl)C#N", "barrier": 352, "reaction_energy": 7, "error": 3}, {"product": "CC(SCC=C=N)=C(Cl)Cl", "barrier": 364, "reaction_energy": 190, "error": 3}, {"product": "N#CC1CSCCC1(Cl)Cl", "barrier": 418, "reaction_energy": -12, "error": 3}]}

---

{"reactant": "C=C(C)/C(C)=C(/O)OC", "reactions_kj_mol": [{"product": "C=C(C)C(C)=C=O.CO", "barrier": 171, "reaction_energy": 40, "error": 2, "type": "loss of methanol"}, {"product": "CC/C(C)=C(/C)C(=O)O", "barrier": 206, "reaction_energy": -159, "error": 8, "type": "[1,5] shift of a group"}, {"product": "C=C(C)C(C)C(=O)OC", "barrier": 215, "reaction_energy": -115, "error": 2, "type": "[1,3] hydrogen shift"}, {"product": "CC1=C(O)OCC1(C)C", "barrier": 357, "reaction_energy": -96, "error": 2}]}